Computed barriers for different R in [R]COC (loss of formaldehyde) (electronic energies, gas phase; products apart; closed-shell steps only; lowest routes found)

R = isopropyl: COCC(C)C → C=O.CC(C)C

R,barrier / kcal/mol,reaction energy / kcal/mol
amino,70.8 ± 0.3,15.5 ± 0.3
4-methoxyphenyl,76.5 ± 2.0,8.2 ± 0.4
acetamido,78.6 ± 0.5,13.4 ± 0.5
cyclopropyl,83.4 ± 0.2,8.7 ± 0.2
isopropyl,89.0 ± 2.0,8.8 ± 0.2
2-oxopropyl,89.4 ± 2.0,8.5 ± 0.3
propargyl,90.0 ± 2.0,8.7 ± 0.2